Computed reactions and barriers (electronic energies, gas phase; products apart)

reactant: CC[C:2](=C=[CH2:1])[O:3][CH:4](Cl)CN
product: CC[C:2]#C[CH3:1].NC[C:4](Cl)=[O:3]
bonds: broken C2–O3, C4–H5; formed C1–H5
barrier: 45 ± 1 kcal/mol
reaction energy: -4 ± 1 kcal/mol

reactant: C=[C:1]=[C:2](CC)OC(Cl)C[NH2:3]
product: C=[CH:1][C@:2]1(CC)O[C@@H](Cl)C[NH:3]1
bonds: broken N3–H4; formed C1–H4, C2–N3
barrier: 63 ± 1 kcal/mol
reaction energy: -29 ± 1 kcal/mol

reactant: C=C=[C:1]([CH2:2]C)[O:3]C(Cl)CN
product: C=C=[C:1]=[CH:2]C.NCC(Cl)[OH:3]
bonds: broken C1–O3, C2–H4; formed O3–H4
barrier: 73 ± 1 kcal/mol
reaction energy: +21 ± 1 kcal/mol

reactant: CCC(OC(Cl)C[NH2:3])=[C:2]=[CH2:1]
product: CCC1=[CH:2][CH2:1][NH:3]CC(Cl)O1
bonds: broken N3–H4; formed C1–N3, C2–H4
barrier: 75 ± 1 kcal/mol
reaction energy: -21 ± 1 kcal/mol

reactant: C=C=C(CC)O[CH:1](Cl)[CH2:2][NH2:3]
product: C=C=C(CC)O[CH2:1]Cl.[CH2:2]=[NH:3]
bonds: broken C1–C2, N3–H4; formed C1–H4
barrier: 110 ± 1 kcal/mol
reaction energy: +30 ± 1 kcal/mol

reactant: C/C=C/[C:1](C(C)C)([NH2:2])[NH:3]C
product: C/C=C/[C:1](C(C)C)=[NH:2].C[NH2:3]
bonds: broken C1–N3, N2–H4; formed N3–H4
barrier: 53 ± 1 kcal/mol
reaction energy: +12 ± 1 kcal/mol

reactant: CN[C:2](N)(/C=[CH:1]/C)[CH:3](C)[CH3:4]
product: CN/[C:2](N)=C/[CH2:1]C.C[CH:3]=[CH2:4]
bonds: broken C2–C3, C4–H5; formed C1–H5
barrier: 58 ± 1 kcal/mol
reaction energy: +17 ± 1 kcal/mol

reactant: C/C=C/[C:1](C(C)C)([NH2:2])[NH:3]C
product: C/C=C/[C:1](C(C)C)=[N:3]\C.[NH3:2]
bonds: broken C1–N2, N3–H4; formed N2–H4
barrier: 59 ± 1 kcal/mol
reaction energy: +8 ± 1 kcal/mol

reactant: C/C=[CH:1]/[C:2](NC)(C(C)C)[NH2:3]
product: CC=[C:1]=[C:2](NC)C(C)C.[NH3:3]
bonds: broken C1–H4, C2–N3; formed N3–H4
barrier: 72 ± 1 kcal/mol
reaction energy: +25 ± 1 kcal/mol

reactant: C/C=[CH:1]/[C:2](NC)(C(C)C)[NH2:3]
product: CC=[CH2:1].CN[C:2](C(C)C)=[NH:3]
bonds: broken C1–C2, N3–H4; formed C1–H4
barrier: 78 ± 1 kcal/mol
reaction energy: +7 ± 1 kcal/mol

reactant: C=N[C:1]1=C=C(N(C)N)C=C=[N:2]1
product: C=N[C:1]#C/C(=C\C#[N:2])N(C)N
bonds: broken C1–N2
barrier: 3 ± 2 kcal/mol
reaction energy: -36 ± 2 kcal/mol

reactant: C=NC1=[C:1]=C(N(C)[NH2:2])C=C=N1
product: C=NC1=[N+]=C=CC(N(C)[NH-:2])=[CH:1]1
bonds: broken N2–H3; formed C1–H3
barrier: 23 ± 2 kcal/mol
reaction energy: -24 ± 2 kcal/mol

reactant: C=NC1=[C:1]=C(N(C)N)[CH:2]=[C:3]=N1
product: C=NC1=N[CH:3]=[C:2]2C(N(C)N)=[C:1]12
bonds: broken C2–H4; formed C1–C2, C3–H4
barrier: 63 ± 2 kcal/mol
reaction energy: -6 ± 2 kcal/mol

reactant: C=NC1=[C:1]=C(N(C)N)[CH:2]=C=N1
product: C=Nc1nc#[c:2]c(N(C)N)[cH:1]1
bonds: broken C2–H3; formed C1–H3
barrier: 85 ± 2 kcal/mol
reaction energy: -16 ± 2 kcal/mol

reactant: C=NC1=C=C(N(C)[NH2:1])C=[C:2]=N1
product: C=NC1=C=C([N+](C)=[NH:1])C=[CH:2][N-]1
bonds: broken N1–H3; formed C2–H3
barrier: 102 ± 2 kcal/mol
reaction energy: -23 ± 2 kcal/mol